Calculated reaction energies (electronic energies, gas phase; reactants and products apart; closed-shell steps only; ±0.7 kcal/mol)

reaction, reaction energy (kcal/mol)
N/N=N/C(O)F -> N=NNC(O)F | 2.1
N/N=N/C(O)F -> F.N/N=N/C=O | 8.5
N/N=N/C(O)F -> N=NN.O=CF | 9.3
C=CC(C)OC(N)(N)C#N -> C=CC(C)O.N#CC(=N)N | 8.7
C=CC(C)OC(N)(N)C#N -> C=CC(C)OC(=N)C#N.N | 9.5
C=CC(C)OC(N)(N)C#N -> C[C@H]1CCN[C@](N)(C#N)O1 | -18.5
C=CC(C)OC(N)(N)C#N -> C=CC1(C)N[C]C(N)(N)O1 | 26.8
C=CC(C)OC(N)(N)C#N -> C=C=CC.N#CC(N)(N)O | 26.3
C=CC1=C(C)C(C)C(=S)C1=O -> C=C1/C(=C\C)C(=O)C(=S)C1C | 6.6
C=CC1=C(C)C(C)C(=S)C1=O -> C[C@H]1C(=S)C(=O)C2=CC[C@]21C | 29.7
C=CC1=C(C)C(C)C(=S)C1=O -> C=C[C@]12C[C@H](C(=S)C1=O)[C@@H]2C | 21.4
C=CC(F)Br.CSC(C)=O -> CSC(C)(O)C/C=C(/F)Br | -2.5
C=CC(F)Br.CSC(C)=O -> CSC(C)(O)C/C=C(\F)Br | -3.3
C=CC(F)Br.CSC(C)=O -> C=C(OCCC(F)Br)SC | 4.2
C=CC(F)Br.CSC(C)=O -> CS[C@H](CC(C)=O)[C@@H](F)Br | -17.9
C=C1CC1(C)C(F)=C=O -> C=C1CC(=O)C(F)=C1C | -61.5
C/C(=C/N)C1=CC1=S -> C/C(C=N)=C1/CC1=S | 15.4
C=COC(C)(/C=C/C)[SiH2]CC -> CC[SiH2]/C(C)=C\C(C)CC=O | -21.4
C=COC(C)(/C=C/C)[SiH2]CC -> C=C=O.CC/C=C(/C)[SiH2]CC | 1.4
C=COC(C)(/C=C/C)[SiH2]CC -> CC=C=C(C)[SiH2]CC.CC=O | 8.8
C=COC(C)(/C=C/C)[SiH2]CC -> C/C=C/C(C)=[SiH]/CC.CC=O | 16.6
CC1=C2CCC1[SiH2]SC2 -> CC1=CC[C@H]2[SiH2]SC[C@@H]12 | -27.1
CC1=C2CCC1[SiH2]SC2 -> CC1=C[SiH2]SCC12CC2 | -6.5
CC1=C2CCC1[SiH2]SC2 -> C[C@H]1[C@H]2[SiH2]SC[C@@]13C[C@@H]23 | 17.9